Isomers by computed energy, kcal/mol (gas phase, no zero-point energy; best shapes found; ±0.5 kcal/mol)

CCC(=S)C(N)N < CCC(N)(S)C=N < CC[C@@]1(S)N[C@H]1N
0.0, 0.9, 13.0

N[C@@H]1C[C@@](N)(O)CO1 < N=CCC(N)(O)CO < N[C@@H]1C[C@](O)(CO)N1
0.0, 7.7, 16.2